Isomers, calculated energies in kcal/mol (electronic energies, gas phase; best shapes found; from a machine-learned potential)

| isomer | energy |
|---|---|
| C=C1OCC(=S)OP1 | 0.0 |
| [OH+]=[PH]=C1CC([S-])=CO1 | 21.4 ± 2.1 |
| C=C(OC=C=S)PO | 24.9 ± 0.6 |

| isomer | energy |
|---|---|
| CC[BH-](Cl)C1=CCC1=[NH2+] | 0.0 |
| CCBC1=C(N)CC1Cl | 1.4 ± 0.6 |
| CCBC(=C=N)C(C)Cl | 1.4 ± 0.6 |
| C=C(N)/C(BCC)=C/Cl | 7.9 ± 0.6 |

| isomer | energy |
|---|---|
| CC(=O)NC/C=C/C(N)=O | 0.0 |
| C=C[C@H]1O[C@](C)(N)NC1=O | 13.2 ± 0.7 |
| C=CC(OC(C)=N)C(N)=O | 16.5 ± 0.7 |
| C=C[C@H]1OC(C)=N[C@]1(N)O | 21.4 ± 0.7 |

| isomer | energy |
|---|---|
| NC1=CCCO1 | 0.0 |
| C=CC(=N)CO | 7.9 ± 0.4 |
| C=CC1(N)CO1 | 23.3 ± 0.4 |
| C=C=C(N)CO | 27.4 ± 0.4 |
| C[C@H]1N[C@]12CO2 | 45.2 ± 0.4 |

| isomer | energy |
|---|---|
| [NH2+]=C1CS1 | 0.0 |
| [NH+]#CCS | 11.3 ± 0.3 |
| N#CC[SH2+] | 26.8 ± 0.3 |
| SC1=[NH+]C1 | 29.7 ± 0.3 |
| C1C2N[S+]12 | 40.8 ± 0.3 |
| [C]1C[SH+]N1 | 81.7 ± 0.3 |

| isomer | energy |
|---|---|
| C=C(C/C=N/C)OC | 0.0 |
| C/N=C\C=C(\C)OC | 1.3 ± 0.6 |
| C=C(C)/C=N\COC | 5.9 ± 0.6 |
| C=N[C@H]1C[C@@]1(C)OC | 14.2 ± 0.6 |

| isomer | energy |
|---|---|
| C[Si@H]1CC[C@@H]2C(=N)S[C@]21C | 0.0 |
| C[Si@H]1CCC(=C=N)[C@@]1(C)S | 2.3 ± 0.7 |
| CC(=S)[SiH](C)CCC=C=N | 16.3 ± 0.7 |
| C[Si@H]1CC[C@@]2(C=N2)[C@@]1(C)S | 18.1 ± 0.7 |
| CC(=S)[SiH](C)CCC#CN | 26.0 ± 0.7 |
| C=C(S)[SiH](C)CCC#CN | 29.4 ± 0.7 |

| isomer | energy |
|---|---|
| FC(F)(F)c1ccc(C2CP2)cc1 | 0.0 |
| FC(F)(F)c1ccc(/C=C/P)cc1 | 2.2 ± 0.9 |
| FC(F)(F)C1=CC/C(=C/C=P)C=C1 | 27.8 ± 0.9 |

| isomer | energy |
|---|---|
| CCC(=O)C(C)CN | 0.0 |
| C/C=C(\O)C(C)CN | 8.1 ± 0.6 |
| CC[C@]1(O)NC[C@@H]1C | 14.5 ± 0.6 |

| isomer | energy |
|---|---|
| CN(C)[C@H]1C[C@@H]1B(N)Cl | 0.0 |
| CN(C)[C@H]1CB(N)[C@@H]1Cl | 27.2 ± 0.6 |
| CN(C)C(CCl)CB=N | 38.5 ± 0.6 |
| C[C@@H]([C@@H](Cl)B=N)N(C)C | 39.4 ± 0.6 |